Computed reactant, transition state and product (gas phase, no zero-point energy; from a machine-learned potential, ±0.03 eV)

CC#CCC(C)(Cl)OC → C=C(Cl)OC.C=C=CC

Reactant (Å):
C 2.7 2.7 -0.3
C 1.7 1.7 -0.5
C 0.8 0.8 -0.6
C -0.2 -0.2 -0.8
C -0.8 -0.7 0.5
C 0.3 -1.2 1.5
Cl -1.7 0.7 1.3
O -1.6 -1.8 0.3
C -2.7 -1.6 -0.6
H 2.4 3.6 -0.7
H 3.0 2.8 0.8
H 3.6 2.4 -0.8
H -1.0 0.2 -1.4
H 0.2 -1.0 -1.3
H 0.8 -2.0 1.0
H 1.0 -0.4 1.7
H -0.2 -1.5 2.4
H -3.4 -2.4 -0.4
H -2.4 -1.6 -1.6
H -3.3 -0.7 -0.3

Transition state (Å), 3.06 eV above it:
C 2.9 1.8 0.1
C 1.6 1.2 -0.2
C 0.6 1.0 -1.0
C -0.6 0.5 -1.3
C -0.9 -0.6 0.7
C 0.3 -0.6 1.4
Cl -2.2 0.5 1.3
O -1.4 -1.8 0.3
C -2.5 -1.8 -0.6
H 2.9 2.8 -0.3
H 3.1 1.8 1.1
H 3.7 1.2 -0.4
H -1.5 1.1 -1.2
H -0.6 -0.4 -2.0
H 0.8 -1.5 1.4
H 1.1 0.3 0.7
H 0.3 -0.0 2.4
H -2.8 -2.9 -0.6
H -2.3 -1.5 -1.6
H -3.3 -1.3 -0.2

Product (Å), at 1.28 eV:
C 2.1 2.1 -0.7
C 1.0 1.1 -0.7
C -0.1 1.1 -1.4
C -1.1 1.2 -2.2
C -0.6 -1.2 1.9
C 0.6 -1.3 2.6
Cl -1.6 0.2 2.0
O -1.1 -2.3 1.3
C -1.6 -2.0 -0.0
H 1.9 2.8 -1.5
H 2.2 2.6 0.3
H 3.0 1.6 -0.9
H -2.0 1.8 -1.9
H -1.2 0.7 -3.2
H 1.2 -2.2 2.5
H 1.0 0.3 0.1
H 0.9 -0.4 3.2
H -1.9 -3.0 -0.4
H -0.8 -1.6 -0.7
H -2.5 -1.4 -0.0

Changing bonds at start, saddle and product (Å; atoms numbered as listed): C4–C5 1.53, 2.29, 4.83; C6–H16 1.09, 1.42, 2.96; C2–H16 3.07, 1.31, 1.09


C[C@@H]1C[C@@H]([SiH3])[C@@H]1Br → Br.CC1C=C([SiH3])C1 (loss of hydrogen bromide)

Reactant (Å):
C 0.6 1.3 2.0
C -0.0 0.4 0.9
C 0.7 -0.8 0.4
C 0.2 -0.5 -1.1
Si -1.3 -1.5 -1.6
C -0.1 0.9 -0.6
Br 1.4 2.2 -1.1
H 1.6 1.5 1.7
H 0.0 2.2 2.1
H 0.6 0.7 2.9
H -1.1 0.2 1.1
H 0.4 -1.8 0.8
H 1.8 -0.7 0.5
H 1.0 -0.6 -1.9
H -1.8 -0.9 -2.9
H -2.3 -1.3 -0.6
H -0.9 -2.9 -1.8
H -1.0 1.4 -0.9

Transition state (Å), 2.23 eV above it:
C 0.8 1.5 1.9
C -0.1 0.5 1.2
C 0.3 -0.9 0.7
C -0.3 -0.6 -0.7
Si -1.1 -1.6 -2.0
C -0.6 0.7 -0.2
Br 1.8 1.5 -1.6
H 1.7 1.6 1.2
H 0.4 2.4 2.0
H 1.1 1.1 2.8
H -1.1 0.4 1.7
H -0.1 -1.7 1.2
H 1.4 -1.0 0.7
H 0.6 -0.1 -1.3
H -1.6 -0.8 -3.1
H -2.3 -2.3 -1.3
H -0.2 -2.7 -2.4
H -1.0 1.6 -0.7

Product (Å), at 0.84 eV:
C 0.8 1.4 1.8
C -0.3 0.5 1.4
C 0.0 -1.0 0.9
C -0.6 -0.6 -0.5
Si -0.9 -1.5 -2.0
C -0.9 0.7 -0.0
Br 2.3 1.1 -2.3
H 1.6 1.3 1.0
H 0.5 2.4 1.9
H 1.2 1.0 2.7
H -1.1 0.5 2.1
H -0.5 -1.8 1.4
H 1.1 -1.2 0.8
H 1.1 0.8 -1.5
H -1.4 -0.6 -3.1
H -2.0 -2.6 -1.8
H 0.3 -2.2 -2.5
H -1.4 1.5 -0.5

Bond lengths, start to saddle to product (Å; atoms in order): C4–H14 1.09, 1.21, 2.43; C6–Br7 1.95, 2.87, 3.88; Br7–H14 2.88, 1.99, 1.42